Calculated barriers (electronic energies, gas phase; closed-shell steps only; from a machine-learned potential, ±0.02 eV)

# CSS[C@H]1OC(C)=C[C@H]1C

| product | barrier (eV) | kind |
|---|---|---|
| CS[C@H]1SOC(C)=C[C@H]1C | 2.54 |  |
| CSS/C=C(\C)CC(C)=O | 2.67 |  |
| CSSC1[OH+]C(C)=C[C-]1C | 3.72 | hydrogen shift |

# CC(C)(O)C(O)Cl

| product | barrier (eV) | kind |
|---|---|---|
| CC(C)(O)C=O.Cl | 1.49 | loss of hydrogen chloride |
| C=C(C)C(O)Cl.O | 3.04 | loss of water |
| CC(C)=C(O)Cl.O | 3.41 | loss of water |
| CC(C)(O)C(=O)Cl.[H][H] | 3.89 | loss of hydrogen |
| C.CC(=O)C(O)Cl | 3.97 | loss of methane |
| CC(C)O.O=CCl | 4.25 |  |